[R]C(Cl)CC[O-]: computed barriers for 14 substituents R (gas phase, electronic energies; products in contact; closed-shell steps only; lowest routes found)

R = isopropyl: CC(C)C(Cl)CC[O-] → C1CO1.CC(C)[CH-]Cl

barrier, reaction energy (eV)
benzyl: 2.95 ± 0.04, 2.59 ± 0.04
carboxy: 1.72 ± 0.02, 1.05 ± 0.02
isopropyl: 2.86 ± 0.03, 2.55 ± 0.03
methylthio: 2.39 ± 0.02, 1.91 ± 0.02
cyano: 1.99 ± 0.02, 1.42 ± 0.02
silyl: 2.27 ± 0.02, 1.85 ± 0.02
tert-butyl: 2.64 ± 0.03, 2.32 ± 0.03
4-methoxyphenyl: 2.40 ± 0.04, 1.89 ± 0.04
formyl: 1.76 ± 0.02, 1.02 ± 0.02
acetamido: 2.43 ± 0.03, 2.05 ± 0.03
methylsulfinyl: 2.30 ± 0.03, 1.79 ± 0.03
ethyl: 2.91 ± 0.02, 2.58 ± 0.02
phenyl: 2.28 ± 0.03, 1.70 ± 0.03
methylsulfonyl: 2.08 ± 0.03, 1.43 ± 0.03